Calculated reactions, lowest barriers found (electronic energies, gas phase; relative to separate molecules; products apart, ions in contact; closed-shell steps only; machine-learned potential)

reaction, barrier, reaction energy (kcal/mol)
CN(O)C#C/C=N/CN>>CN=C=C(O)/C=N/CN,49 ± 2,-51 ± 1
CN(O)C#C/C=N/CN>>C[N+]([O-])=C=C/C=N/CN,52 ± 1,0 ± 1
CN(O)C#C/C=N/CN>>C=NC#C/C=[NH+]/CN.[OH-],64 ± 1,44 ± 1
SN/C=C1\C=CC1>>C=CC=C=CNS,42 ± 1,3 ± 1
SN/C=C1\C=CC1>>S/N=C/C1C=CC1,62 ± 1,-4 ± 1
SN/C=C1\C=CC1>>S/N=C/C1=CCC1,72 ± 1,-10 ± 1
SN/C=C1\C=CC1>>SNCC1=CC=C1,82 ± 1,37 ± 1
NC(N)(O)OCO>>NC(N)=O.OCO,25 ± 1,-8 ± 1
NC(N)(O)OCO>>C=O.NC(N)=O.O,27 ± 1,6 ± 1
NC(N)(O)OCO>>N.NC(=O)OCO,39 ± 1,-12 ± 1
NC(N)(O)OCO>>C=O.NC(N)(O)O,51 ± 1,17 ± 1
ClCOC1C=C1.SN=C1CCC1>>ClCO[C@@H]1C[C@@H]1SN=C1CCC1,36 ± 1,-48 ± 1
ClC1=CPCCC1>>C=C.C=C(Cl)C=P,60 ± 1,48 ± 1
ClC1=CPCCC1>>C1=CCCPC=1.Cl,76 ± 1,52 ± 1
ClC1=CPCCC1>>Cl/C=C1\CCCP1,78 ± 1,3 ± 1
ClC1=CPCCC1>>C=P/C=C(/Cl)CC,94 ± 2,18 ± 1
CC/C(CF)=N\OC>>C.C/C=C(/CF)N=O,79 ± 2,24 ± 1